Easiest reactions found, calculated (gas phase, no zero-point energy; relative to separate molecules; products apart, ions in contact; closed-shell steps only)

C#CC(N)Br.SC1=CCCS1

| product | barrier (eV) | reaction energy (eV) |
|---|---|---|
| C=C([C@H]1CCSC1=S)[C@H](N)Br | 0.92 ± 0.03 | -2.19 ± 0.03 |
| N[C@H](Br)/C=C/[C@H]1CCSC1=S | 1.06 ± 0.03 | -2.19 ± 0.03 |
| C=C([C@H]1CCSC1=S)[C@@H](N)Br | 1.12 ± 0.03 | -2.17 ± 0.03 |
| N[C@H](Br)C1=CCC[C@H]1C(=S)S | 3.15 ± 0.09 | -2.14 ± 0.03 |

N=C1COC(Cl)CN1

| product | barrier (eV) | reaction energy (eV) |
|---|---|---|
| Cl.N=C1COC=CN1 | 1.88 ± 0.02 | 0.64 ± 0.02 |
| NC1=COC(Cl)CN1 | 2.86 ± 0.02 | 0.24 ± 0.02 |
| N#CCOC(Cl)CN | 3.07 ± 0.03 | 0.33 ± 0.02 |
| C=C(N)NCC(=O)Cl | 3.41 ± 0.02 | -0.08 ± 0.03 |
| [NH-]C1=COC(Cl)C[NH2+]1 | 3.53 ± 0.02 | 2.21 ± 0.02 |
| N=C1CO[C-](Cl)C[NH2+]1 | 3.53 ± 0.02 | 3.38 ± 0.02 |
| [CH2-][OH+]C(Cl)CN=C=N | 4.65 ± 0.03 | 4.42 ± 0.03 |
| COC(Cl)CNC#N | 4.65 ± 0.03 | 0.51 ± 0.03 |

C=C[C@H](C)[C@@](C)(N=N)NS

| product | barrier (eV) | reaction energy (eV) |
|---|---|---|
| C/C(N=N)=N/S.C/C=C\C | 2.27 ± 0.03 | 0.55 ± 0.03 |

C1CN=NC1.NOCCNS

| product | barrier (eV) | reaction energy (eV) |
|---|---|---|
| C1CN=[NH+]C1.NOCCN[S-] | 1.17 ± 0.09 | 0.79 ± 0.09 |

CC(C)CC(C=O)CCl

| product | barrier (eV) | reaction energy (eV) |
|---|---|---|
| C=C(C=O)CC(C)C.Cl | 2.47 ± 0.03 | 0.51 ± 0.03 |
| C=C(C)C.O/C=C/CCl | 2.63 ± 0.03 | 1.24 ± 0.03 |
| CC(C)C/C(=C/O)CCl | 3.00 ± 0.03 | 0.22 ± 0.03 |
| CC(C)CCC(Cl)C=O | 3.14 ± 0.03 | -0.02 ± 0.03 |
| C[C@H]1CC[C@H](C=O)C1.Cl | 3.37 ± 0.03 | 0.03 ± 0.03 |
| C=O.CC(C)C/C=C/Cl | 3.42 ± 0.03 | 1.28 ± 0.03 |
| CC(CC=O)CCCCl | 4.20 ± 0.03 | 0.01 ± 0.03 |

O=CC(COC(F)(F)F)[N+](=O)[O-]

| product | barrier (eV) | reaction energy (eV) |
|---|---|---|
| [C-]#[O+].[O-]/[N+](O)=C\COC(F)(F)F | 1.86 ± 0.04 | 0.40 ± 0.04 |
| O=CO/[N+]([O-])=C/COC(F)(F)F | 1.96 ± 0.04 | 0.31 ± 0.04 |
| O=C/C=C/OC(F)(F)F.O=NO | 2.21 ± 0.04 | 0.45 ± 0.04 |
| O=C/C(COC(F)(F)F)=[N+](/[O-])O | 2.40 ± 0.04 | 0.13 ± 0.04 |
| O=CC(COC(F)(F)F)ON=O | 2.81 ± 0.04 | 0.04 ± 0.04 |
| O=C(F)F.O=CC(F)C[N+](=O)[O-] | 3.77 ± 0.04 | 0.38 ± 0.04 |